Retro-[2+2] cycloaddition: 12 computed examples (electronic energies, gas phase; products apart; closed-shell steps only)

barrier, reaction energy in eV
- O=C=C=C1C[C@@H](Cl)[C@@H]1Br → C=CCl.O=C=C=C=CBr: 2.28 ± 0.09, 1.44 ± 0.03
- CN1C(O)CC1(C)C → C/N=C/O.C=C(C)C: 2.84 ± 0.09, 0.36 ± 0.02
- CN1CN(O)P1C → C/N=P/C.C=NO: 2.03 ± 0.02, 0.71 ± 0.02
- C[C@@]1(O)[C@H](Br)C[C@@H]1F → C/C(O)=C/F.C=CBr: 3.14 ± 0.09, 1.07 ± 0.02
- C[C@@H]1NC(O)(O)[C@@]1(C)N → C/C=C(\C)N.N=C(O)O: 2.93 ± 0.09, 0.20 ± 0.03
- CO[C@@H]1O[C@H](N)N1C → C/N=C/OC.NC=O: 1.64 ± 0.02, -0.51 ± 0.02
- C1=NOC12CCO2 → C#N.O=C1CCO1: 1.49 ± 0.09, -2.50 ± 0.02
- CC(=O)C#CC1CCO1 → C=CC#CC(C)=O.C=O: 2.36 ± 0.09, 0.31 ± 0.02
- OCC(Br)C1CCC1 → C=C.C=CC(Br)CO: 3.13 ± 0.09, 1.04 ± 0.02
- NC12CON1CO2 → C=O.NC1=NOC1: 1.62 ± 0.02, 0.22 ± 0.02
- SC(Br)C1=COC1 → C#CC(S)Br.C=O: 2.87 ± 0.02, 0.99 ± 0.02
- N[C@@H]1N[C@@H]2CN12 → C1=NC1.N=CN: 1.39 ± 0.02, 0.26 ± 0.02